[1,5] shift of a group: 12 computed examples (gas phase, electronic energies; closed-shell steps only)

(barrier, reaction energy; kcal/mol)
C=C(N)/N=C(\C)C(C)C → C/C=C(C)\N=C(\N)CC: 81 ± 2, -6 ± 1
C=C(C)/N=C(\CC)NCP → C=C(/N=C(/C)CC)NCP: 81 ± 1, 7 ± 1
C=N/C(C)=C1/NN1C → CC1=NCN(C)C1=N: 20 ± 1, -75 ± 1
NC(C(=O)NCCl)[N+](=O)[O-] → N=C([O-])C(N)[N+](=O)OCCl: 104 ± 1, 67 ± 1
CC1=NN=CCC1(C)C → CC1=C(C)N=NC(C)C1: 64 ± 1, 6 ± 1
C=CO/C(C)=C(/S)C=O → C=CO/C=C(/S)C(C)=O: 42 ± 1, -1 ± 1
CC/C=C(/COC)C(C)=O → C=C/C(COC)=C(/C)OC: 78 ± 1, 24 ± 1
CC(=O)/N=C1/CC1O → C=C1N=C(C)OC1O: 20 ± 1, -34 ± 1
S=c1cc(Cl)[nH]o1 → N=C(Cl)/C=C1\OS1: 29 ± 1, 14 ± 1
CC(=S)/C(C)=C(/F)CN → C=C(F)/C(C)=C(/C)SN: 67 ± 2, 9 ± 1
Fn1sccc1=S → FN1S/C1=C/C=S: 40 ± 1, 30 ± 1
C=C/C(C)=C(/O)N(C)O → CC/C=C(C)\C(O)=N\O: 61 ± 1, -21 ± 1